Computed reactions and their energies (electronic energies, gas phase; products apart; closed-shell steps only; ±0.6 kcal/mol)

Reactant: CC[SiH](C#CC=O)CC
Product: CC[Si@@H]1C(=C=CO)[C@H]1C
Reaction energy: +36.3 kcal/mol

Reactant: CC[SiH](C#CC=O)CC
Product: C#C[SiH](CC)CC.[C-]#[O+]
Reaction energy: -0.5 kcal/mol